Calculated reactions, lowest barriers found (gas phase, no zero-point energy; products apart; ±2 kJ/mol)

# N#CC(CO)C(F)F

| product | barrier (kJ/mol) | reaction energy (kJ/mol) |
|---|---|---|
| C=O.N=C=CC(F)F | 223 | 181 |
| C=C(C#N)C(F)F.O | 246 | 52 |
| F.N#C/C(=C\F)CO | 292 | 81 |
| N=C1OCC1C(F)F | 338 | 44 |
| N=C=C(CO)C(F)F | 386 | 100 |
| N#C[C@@H](F)[C@H](F)CO | 439 | 45 |